Easiest reactions found, calculated (gas phase, electronic energies; relative to the pair in contact; products in contact; ±0.6 kcal/mol)

**C=C=CC1CO1.[CH2-]C#N**
* CC#N.[CH-]=C=CC1CO1, reaction energy -5 kcal/mol; barrier 9 kcal/mol
* C=C(/C=C/C[O-])CC#N, reaction energy -47 kcal/mol; barrier 9 kcal/mol
* N#CCC/[C-]=C\C1CO1, reaction energy -10 kcal/mol; barrier 11 kcal/mol
* C=C=CC=C.N#CC[O-], reaction energy -25 kcal/mol; barrier 27 kcal/mol

---

**C=C=CBr.[OH3+]**
* O.[CH2+]/C=C\Br, reaction energy -16 kcal/mol; barrier 9 kcal/mol
* O.[CH2+]/C=C/Br, reaction energy -17 kcal/mol; barrier 10 kcal/mol

---

**C=C=Cc1ccc(C(F)(F)F)cc1.[BH4-]**
* [BH3-]C/C=C/c1ccc(C(F)(F)F)cc1, reaction energy -42 kcal/mol; barrier 12 kcal/mol
* B.C=C[CH-]c1ccc(C(F)(F)F)cc1, reaction energy -4 kcal/mol; barrier 16 kcal/mol
* C=C=C.[BH3-]c1ccc(C(F)(F)F)cc1, reaction energy -12 kcal/mol; barrier 57 kcal/mol

---

**C#CCC=C=C.[CH2-]C#N**
* C#C/C=C/[C-]=C.CC#N, reaction energy -11 kcal/mol; barrier 7 kcal/mol
* C#CCC#C[CH2-].CC#N, reaction energy 0 kcal/mol; barrier 9 kcal/mol
* C#CC/C=C(/[CH2-])CC#N, reaction energy -23 kcal/mol; barrier 10 kcal/mol
* C#CC/C=[C-]/CCC#N, reaction energy -11 kcal/mol; barrier 12 kcal/mol
* [CH-]=C(CC#N)CC=C=C, reaction energy -12 kcal/mol; barrier 12 kcal/mol
* C#CCC([C-]=C)CC#N, reaction energy -11 kcal/mol; barrier 14 kcal/mol
* C=C=CC/[C-]=C\CC#N, reaction energy -14 kcal/mol; barrier 14 kcal/mol

---

**C=C=CSC.C[O-]**
* COC/[C-]=C\SC, reaction energy -3 kcal/mol; barrier 6 kcal/mol

---

**C=C=COc1ccccc1.C=[NH2+]**
* C=C/C=[O+]\c1ccccc1.C=N, reaction energy -7 kcal/mol; barrier 13 kcal/mol
* C=[NH+]/C(C)=C\Oc1ccccc1, reaction energy -41 kcal/mol; barrier 42 kcal/mol